Computed reactant, transition state and product (electronic energies, gas phase; ±0.4 kcal/mol)

C/N=C/CF → CN/C=C/F ([1,3] hydrogen shift)

Reactant (Å):
C 0.677 -0.987 1.463
N -0.279 -0.160 0.753
C -0.003 0.140 -0.444
C -0.962 0.935 -1.269
F -0.255 1.800 -2.090
H 0.187 -1.913 1.762
H 1.563 -1.227 0.866
H 0.983 -0.473 2.371
H 0.918 -0.179 -0.944
H -1.625 1.513 -0.629
H -1.550 0.279 -1.913

Transition state (Å), 66.6 kcal/mol above it:
C 0.417 -0.900 1.418
N -0.054 0.185 0.567
C 0.333 0.313 -0.684
C -0.785 0.904 -1.350
F -0.535 1.776 -2.383
H -0.279 -1.736 1.375
H 1.394 -1.248 1.080
H 0.484 -0.555 2.445
H 1.305 -0.007 -1.047
H -1.095 0.831 0.150
H -1.528 0.167 -1.647

Product (Å), at +6.8 kcal/mol:
C 0.470 -0.913 1.299
N -0.072 0.304 0.709
C 0.168 0.452 -0.660
C -0.749 0.799 -1.559
F -0.392 1.047 -2.837
H 0.037 -1.828 0.883
H 1.544 -0.937 1.127
H 0.301 -0.896 2.372
H 1.195 0.315 -0.972
H -1.048 0.427 0.935
H -1.800 0.956 -1.372

Bond lengths, start to saddle to product (Å; atoms in order): C4–H10 1.09, 1.53, 2.54; N2–H10 2.55, 1.29, 1.01